Partners for O=C=CC1CO1: lowest computed barriers found (electronic energies, gas phase; relative to separate molecules; from a machine-learned potential, ±0.5 kcal/mol)

| partner | products | barrier (kcal/mol) | reaction energy (kcal/mol) |
|---|---|---|---|
| ozone | O=C1OOO[C@H]1[C@H]1CO1 | 6.4 | -69.3 |
| vinyl alcohol | O=CC/C(O)=C/C1CO1 | 10.5 | -31.0 |
| hydrogen bromide | O=C(Br)CC1CO1 | 12.7 | -29.2 |
| hydrazine | NN/C(O)=C/C1CO1 | 21.2 | -20.3 |